Loss of hydrogen, calculated reaction energy and barrier (gas phase, no zero-point energy; products apart, ions in contact; closed-shell steps only)

reaction energy, barrier in kcal/mol
- O=C1OC(O)[BH-]1[NH+]1CCC1(S)Cl → O=C1OC(O)B1NCCC(=S)Cl.[H][H]: +2.8 ± 0.8, 39.2 ± 0.8
- CC(C)(NN)S[SiH3] → CC1(C)NN[SiH2]S1.[H][H]: -3.1 ± 0.5, 43.6 ± 0.5
- C=C(C)C/C=C\P → C=C(C)/C=C\C=P.[H][H]: +28.2 ± 0.5, 54.1 ± 0.5
- C[C@@H]1[SiH2]OC[C@@]1(Cl)C=N → C[C@@H]1[Si@H]2N=C[C@]1(Cl)CO2.[H][H]: +11.0 ± 0.6, 57.5 ± 0.6
- CC1C(O)=C1O → CC1=C(O)C1=O.[H][H]: +3.2 ± 0.3, 64.0 ± 0.2
- CN(N)CCP → CN1CCPN1.[H][H]: +10.2 ± 0.4, 68.3 ± 0.5
- CCSS → S=S1CC1.[H][H]: +50.5 ± 0.3, 77.2 ± 0.3
- CCC(=N)[SiH3] → N=C1CC[SiH2]1.[H][H]: +31.1 ± 0.3, 85.0 ± 0.3
- N#CCC/[O+]=C/CCO → N#CCCOC1=[O+]CC1.[H][H]: +22.2 ± 0.6, 85.1 ± 0.6
- C[C@@H](O)C(N)[C@@H](C)O → CC(=O)[C@H](N)[C@@H](C)O.[H][H]: +21.0 ± 0.6, 89.1 ± 0.6
- NC(=O)CC(O)C=S → NC(=O)CC1OC1=S.[H][H]: +44.6 ± 0.6, 89.5 ± 0.6
- CC1=C(N)C(C(=O)Cl)CC1 → C[C@@]12C[C@@H]1[C@@H](C(=O)Cl)C2=N.[H][H]: +62.0 ± 0.7, 123.2 ± 0.7